Easiest reactions found, calculated (electronic energies, gas phase; reactants and products apart; closed-shell steps only)

product, barrier, reaction energy (kcal/mol)

Start: C=CSC(=O)C1=C(CBr)S1
O=C=C1SC1(CBr)CC=S	23 ± 1	-10 ± 1
[O-]C1=C2SC2(CBr)CC=[S+]1	27 ± 1	12 ± 1
C=CSC(=O)C(S)=C=CBr	47 ± 1	-15 ± 1
O=C(CC=S)C1=C(CBr)S1	47 ± 1	4 ± 1

Start: O=C[C@@H](O)[C@H](O)Oc1ccccc1
O=CC(O)C=O.Oc1ccccc1	47 ± 1	13 ± 1

Start: C/C(CP)=C(\F)C(N)OCCl
CC(CP)/C(F)=C/N.O=CCl	40 ± 1	5 ± 1
CC(=C\P)/C(F)=C/N.OCCl	48 ± 1	14 ± 1
C=C(C)/C(F)=C(\N)OCCl.P	63 ± 2	28 ± 1

Start: O=C1NSC1Br.O=NC1OC1=S
O[C@@]1(O/N=C2/OC2=S)NS[C@H]1Br	30 ± 1	-7 ± 1

Start: COC(N)CP.O=C1OCCO1
COC(CP)NC1(O)OCCO1	41 ± 1	3 ± 1
COC(N)CPOC1OCCO1	64 ± 1	-4 ± 1
COC(N)CPC1(O)OCCO1	64 ± 1	2 ± 1
COC(N)CPOCCOC=O	67 ± 1	-8 ± 1

Start: C=C1C(=O)N=COC1=O
C=C=C=O.O=C=NC=O	52 ± 1	48 ± 1
O=C1N=COC2=C1CO2	56 ± 1	37 ± 1
[C-]#[N+]C(=O)C(=C)C(=O)O	67 ± 1	20 ± 1
O=C=C1CN(C=O)C1=O	71 ± 1	15 ± 1
C=C1O/C1=N/C=O.[C-]#[O+]	83 ± 1	62 ± 1
C=C=C1OC(N=C=O)O1	90 ± 1	56 ± 1

Start: CC(CN)(N[SiH3])OCS
C=S.CC(O)(CN)N[SiH3]	39 ± 1	16 ± 1
C/C(CN)=N\[SiH3].OCS	54 ± 1	19 ± 1
C/C(=C\N)OCS.N[SiH3]	78 ± 1	23 ± 1
CC([CH-]N)([NH2+][SiH3])OCS	85 ± 1	84 ± 1

Start: C=C(F)CN.CC(=N)[SiH3]
CC(N)([SiH3])C/C(F)=C\N	28 ± 1	-19 ± 1
CC(=N)[SiH2]CC(F)CN	53 ± 1	-33 ± 1
C[C@](F)(CN)[C@]1(C)N[SiH2]1	58 ± 2	-25 ± 1

Start: CC/C=C(\N)C(=C=O)CS
CC/C=C(\N)C(C#[O+])C[S-]	45 ± 1	38 ± 2
NC1=C(CS)C(=O)CCC1	94 ± 1	-37 ± 1

Start: CCOCON(C)CC
CCNC.CCOC=O	58 ± 2	-37 ± 1
C=NCC.CCOCO	59 ± 1	-17 ± 1
C/C=N\C.CCOCO	61 ± 1	-17 ± 1
C/C=N/C.CCOCO	62 ± 1	-21 ± 1
C=O.CCON(C)CC	80 ± 1	16 ± 1

Start: CCCN(C)CF
CN1CCCC1.F	58 ± 1	2 ± 1
C=CC.CNCF	79 ± 1	19 ± 1
C=NCCC.CF	92 ± 2	23 ± 1
CC/C=N\C.CF	96 ± 2	23 ± 1

Start: C=NNOC(=C)CO
N=NCCC(=O)CO	26 ± 1	-48 ± 1